Easiest reactions found, calculated (gas phase, no zero-point energy; relative to separate molecules; products apart, ions in contact; from a machine-learned potential)

{"reactant": "CSCCSC.OC1(Br)CS1", "reactions_kcal_mol": [{"product": "CSCC[SH+]C.O=C(Br)C[S-]", "barrier": 15.9, "reaction_energy": 12.8, "error": 0.8}, {"product": "Br.CSCCSC.O=C1CS1", "barrier": 21.6, "reaction_energy": 8.7, "error": 0.8, "type": "loss of hydrogen bromide"}]}

{"reactant": "CNCN1CO1", "reactions_kcal_mol": [{"product": "CNCNC=O", "barrier": 36.4, "reaction_energy": -69.6, "error": 2.1}, {"product": "CN/C=N\\CO", "barrier": 50.2, "reaction_energy": -54.2, "error": 0.4}]}